Calculated barriers (gas phase, no zero-point energy; from a machine-learned potential, ±3 kJ/mol)

reactant: C=C1O[C@@H](S)[C@H](C)[C@H](N)C1=C
product: C=C(C(C)=O)[C@@H](N)[C@@H](C)C=S
barrier: 145 kJ/mol

reactant: C=C1O[C@@H](S)[C@H](C)[C@H](N)C1=C
product: C=C(O)C(=C)[C@@H](N)[C@@H](C)C=S
barrier: 172 kJ/mol

reactant: C=C1O[C@@H](S)[C@H](C)[C@H](N)C1=C
product: C=C(C(C)=O)C(N)/C(C)=C/S
barrier: 241 kJ/mol

reactant: C=C=C(O)N(CC)C(C)S
product: C=C/C(O)=N\CC.CC=S
barrier: 97 kJ/mol

reactant: C=C=C(O)N(CC)C(C)S
product: C=CC(=O)N(CC)C(C)S
barrier: 124 kJ/mol

reactant: C=C=C(O)N(CC)C(C)S
product: C=C=C(O)[NH+](CC)C(C)[S-]
barrier: 158 kJ/mol

reactant: C=C=C(O)N(CC)C(C)S
product: C=C/C(O)=N\CC.C=CS
barrier: 212 kJ/mol